Lowest calculated barriers found (electronic energies, gas phase; products apart; closed-shell steps only)

reactant: CO/C=C/[C@H]1C[C@H]1[C@H]1CO1
product: COC/C=C\C/C=C1\CO1
barrier: 265 ± 2 kJ/mol
reaction energy: 38 ± 2 kJ/mol


reactant: FC(F)/C=C\[C@H]1C[C@@H]1c1ccncc1
product: FC(F)=C/C=C/CCc1ccncc1
barrier: 296 ± 4 kJ/mol
reaction energy: -19 ± 4 kJ/mol

reactant: FC(F)/C=C\[C@H]1C[C@@H]1c1ccncc1
product: CC(/C=C/C=C(F)F)c1ccncc1
barrier: 300 ± 4 kJ/mol
reaction energy: -21 ± 4 kJ/mol


reactant: O=C[C@H]1C[C@H]1/C=C/C(F)(F)F
product: O=C[C@H]1CC=C[C@@H]1C(F)(F)F
barrier: 192 ± 9 kJ/mol
reaction energy: -97 ± 3 kJ/mol


reactant: OCC/C=C\[C@H]1C[C@H]1CCO
product: CC(C=C=CCCO)CCO
barrier: 266 ± 9 kJ/mol
reaction energy: 21 ± 2 kJ/mol

reactant: OCC/C=C\[C@H]1C[C@H]1CCO
product: CC(/C=C/C=C/CO)CCO
barrier: 270 ± 2 kJ/mol
reaction energy: -36 ± 2 kJ/mol

reactant: OCC/C=C\[C@H]1C[C@H]1CCO
product: C=C(C/C=C\CCO)CCO
barrier: 271 ± 9 kJ/mol
reaction energy: -23 ± 2 kJ/mol

reactant: OCC/C=C\[C@H]1C[C@H]1CCO
product: C=C[C@@H]1C[C@@H]1/C=C\CCO.O
barrier: 310 ± 2 kJ/mol
reaction energy: 54 ± 2 kJ/mol

reactant: OCC/C=C\[C@H]1C[C@H]1CCO
product: CC(/C=C\CCO)/C=C/CO
barrier: 343 ± 2 kJ/mol
reaction energy: -23 ± 2 kJ/mol

reactant: OCC/C=C\[C@H]1C[C@H]1CCO
product: C=O.C[C@@H]1C[C@@H]1/C=C\CCO
barrier: 401 ± 2 kJ/mol
reaction energy: 83 ± 2 kJ/mol


reactant: C=C[C@H]1C[C@H]1S
product: C/C=C\CC=S
barrier: 94 ± 2 kJ/mol
reaction energy: -31 ± 2 kJ/mol

reactant: C=C[C@H]1C[C@H]1S
product: C=CCCC=S
barrier: 227 ± 9 kJ/mol
reaction energy: -26 ± 2 kJ/mol

reactant: C=C[C@H]1C[C@H]1S
product: C=CC(C)C=S
barrier: 251 ± 2 kJ/mol
reaction energy: -30 ± 2 kJ/mol


reactant: C=C[C@H]1C[C@H]1c1ccncc1
product: C1=CCC2C=NC=CC2=CC1
barrier: 130 ± 3 kJ/mol
reaction energy: 21 ± 3 kJ/mol

reactant: C=C[C@H]1C[C@H]1c1ccncc1
product: C1=N[C@H]2C=C3[C@@H]1C[C@@H]2[C@H]1C[C@@H]31
barrier: 328 ± 3 kJ/mol
reaction energy: 260 ± 3 kJ/mol


reactant: FC(F)(F)O[C@H]1C[C@@H]1/C=C/C1CCC1
product: C=C(/C=C\CC1CCC1)OC(F)(F)F
barrier: 267 ± 4 kJ/mol
reaction energy: -28 ± 4 kJ/mol


reactant: CO/C=C\[C@H]1C[C@H]1C=O
product: COC=C=CC/C=C\O
barrier: 181 ± 2 kJ/mol
reaction energy: 70 ± 2 kJ/mol

reactant: CO/C=C\[C@H]1C[C@H]1C=O
product: COC/C=C\CC=C=O
barrier: 208 ± 2 kJ/mol
reaction energy: 11 ± 2 kJ/mol

reactant: CO/C=C\[C@H]1C[C@H]1C=O
product: COC=C=CCCC=O
barrier: 226 ± 2 kJ/mol
reaction energy: 37 ± 2 kJ/mol

reactant: CO/C=C\[C@H]1C[C@H]1C=O
product: CO/C=C\C/C=C\C=O
barrier: 230 ± 8 kJ/mol
reaction energy: -17 ± 2 kJ/mol

reactant: CO/C=C\[C@H]1C[C@H]1C=O
product: CO/C=C\C(C)C=C=O
barrier: 259 ± 2 kJ/mol
reaction energy: -15 ± 2 kJ/mol

reactant: CO/C=C\[C@H]1C[C@H]1C=O
product: C=C(C=O)C/C=C\OC
barrier: 296 ± 9 kJ/mol
reaction energy: -29 ± 2 kJ/mol

reactant: CO/C=C\[C@H]1C[C@H]1C=O
product: CO/C=C\C1C/C1=C\O
barrier: 318 ± 2 kJ/mol
reaction energy: 86 ± 2 kJ/mol

reactant: CO/C=C\[C@H]1C[C@H]1C=O
product: C=C[C@H]1C[C@H]1C=O.C=O
barrier: 343 ± 9 kJ/mol
reaction energy: 53 ± 2 kJ/mol


reactant: C=C/C=C\[C@H]1C[C@@H]1C
product: C/C=C\C=C1/CC1C
barrier: 177 ± 1 kJ/mol
reaction energy: 31 ± 1 kJ/mol

reactant: C=C/C=C\[C@H]1C[C@@H]1C
product: CC1C=CC=CCC1
barrier: 213 ± 8 kJ/mol
reaction energy: -102 ± 1 kJ/mol

reactant: C=C/C=C\[C@H]1C[C@@H]1C
product: C=CC/C=C/CC=C
barrier: 269 ± 2 kJ/mol
reaction energy: -3 ± 1 kJ/mol

reactant: C=C/C=C\[C@H]1C[C@@H]1C
product: C[C@@H]1[C@H]2C=CCC[C@@H]12
barrier: 277 ± 8 kJ/mol
reaction energy: -83 ± 1 kJ/mol

reactant: C=C/C=C\[C@H]1C[C@@H]1C
product: C=C=C/C=C/CCC
barrier: 295 ± 1 kJ/mol
reaction energy: 17 ± 1 kJ/mol

reactant: C=C/C=C\[C@H]1C[C@@H]1C
product: C=C/C=C\C(C)C=C
barrier: 339 ± 1 kJ/mol
reaction energy: -20 ± 1 kJ/mol


reactant: C=C(C)/C=C/[C@H]1C[C@@H]1SC
product: C=C(C)C/C=C\C(=C)SC
barrier: 250 ± 9 kJ/mol
reaction energy: -14 ± 3 kJ/mol

reactant: C=C(C)/C=C/[C@H]1C[C@@H]1SC
product: CSC1C/C1=C\C=C(C)C
barrier: 331 ± 3 kJ/mol
reaction energy: 38 ± 3 kJ/mol


reactant: CC/C=C/[C@H]1C[C@@H]1CC
product: CC/C=C/C=C(/C)CC
barrier: 268 ± 9 kJ/mol
reaction energy: -46 ± 2 kJ/mol

reactant: CC/C=C/[C@H]1C[C@@H]1CC
product: CC/C=C/C=C\CCC
barrier: 275 ± 8 kJ/mol
reaction energy: -34 ± 2 kJ/mol

reactant: CC/C=C/[C@H]1C[C@@H]1CC
product: CCC=C=CC(C)CC
barrier: 279 ± 9 kJ/mol
reaction energy: 24 ± 2 kJ/mol


reactant: C=C[C@H]1C[C@H]1C(C)(C)C
product: C=C=CC(C)C(C)(C)C
barrier: 258 ± 2 kJ/mol
reaction energy: 13 ± 2 kJ/mol

reactant: C=C[C@H]1C[C@H]1C(C)(C)C
product: C=CC(=C)CC(C)(C)C
barrier: 305 ± 9 kJ/mol
reaction energy: -47 ± 2 kJ/mol

reactant: C=C[C@H]1C[C@H]1C(C)(C)C
product: C[C@H]1CC(C)(C)[C@@H]2C[C@H]12
barrier: 374 ± 2 kJ/mol
reaction energy: -84 ± 2 kJ/mol